Calculated relative energies of isomers, kJ/mol (gas phase, no zero-point energy; best shapes found; from a machine-learned potential)

C=C(C1CC1)C1C[NH2+]1 < [NH3+]CC1C=C1C1CC1 < NCC1C[C+]1C1CC1
0, 71 ± 2, 107 ± 2

CC/C(=N\O)C1CC1 < CCC1=NOC1CC < CC/C=C(\CC)N=O
0, 12 ± 2, 25 ± 2

CSC1(C)CC[SiH2]O1 < CS/C(C)=C\C[SiH2]O ≈ CSCC1CC[SiH2]O1 < CS/C(C)=C/C[SiH2]O < C=C(CC[SiH2]O)SC < CO[SiH2]CCC(C)=S
0, 21 ± 2, 21 ± 2, 29 ± 2, 32 ± 2, 70 ± 2

CC1=NSC=C=C1F < C=C1NSC=C=C1F < C#C/C(F)=C(/C)N=S < CC1=C2[CH-][S+]=NC12F
0, 94 ± 2, 119 ± 9, 134 ± 2